Calculated relative energies of isomers, kcal/mol (electronic energies, gas phase; best shapes found; machine-learned potential)

C/C(CO)=N/C(C)C < CC(C)N1CC1(C)O < CC(C)=[N+]([O-])C(C)C < C=C(C)N(O)C(C)C
0.0, 8.8 ± 0.6, 25.8 ± 0.6, 31.8 ± 0.6

---

C[C@H]1[C@@H](C)CO[C@H]1C < C=C(C)[C@H](C)[C@H](C)O < C[C@@H]1OC(C)(C)[C@@H]1C
0.0, 6.5 ± 0.3, 10.4 ± 0.3

---

CC(=O)CN(C)CF < CN(CF)CCC=O < CN1COC(CF)C1 < CN(/C=C/CO)CF < CN(/C=C\CO)CF < CN(CF)CC1CO1 < [CH2-]/[O+]=C\CN(C)CF < CN(CF)CC1[CH-][OH+]1
0.0, 6.5 ± 0.6, 10.2 ± 0.6, 11.8 ± 0.6, 15.4 ± 0.6, 29.0 ± 0.6, 75.3 ± 0.6, 90.0 ± 0.6

---

C[C@H]1C[C@@]12C=CC=[O+]2 < CC1CC2=CC=C[O+]21 < C[C@H]1CC2=C[C@@H]1C=[O+]2
0.0, 27.0 ± 0.3, 77.0 ± 0.3

---

C=C1C(=O)[C@H](N)C(=C)[C@]1(C)S < C=C1SC1(C)C(=C)/C(O)=C/N < C#C[C@]1(C)SC[C@H]1/C(O)=C/N < C#CC(C)(S)C(=C)/C(O)=C/N < C#C[C@](C)(S)C1=C(O)[C@H](N)C1
0.0, 24.8 ± 0.8, 34.9 ± 0.8, 39.9 ± 0.8, 45.8 ± 0.8

---

C=C1COC(C)=P1 < C=C1CP1C(C)=O < C#CCPC(C)=O < C#CC/P=C(/C)O
0.0, 14.8 ± 0.5, 21.9 ± 0.5, 26.3 ± 0.5